Computed reactions, easiest found (gas phase, no zero-point energy; products apart; closed-shell steps only)

Start: N[C@]1(Cl)C[C@H]2C=C2C1=S
* NC1(Cl)CC=CC2=C1S2, barrier 84 ± 3 kJ/mol; ΔE -41 ± 3 kJ/mol
* Cl.NC1=CC2C=C2C1=S, barrier 103 ± 3 kJ/mol; ΔE 58 ± 3 kJ/mol
* N=C(Cl)CC1C=C1C=S, barrier 247 ± 9 kJ/mol; ΔE -21 ± 3 kJ/mol
* N[C@]1(Cl)C[C@@]23C=C2[C@@]13S, barrier 330 ± 3 kJ/mol; ΔE 160 ± 3 kJ/mol
Start: C[C@H]1CO[C@@](C)(OCBr)N1C
* C=CCOC(C)(NC)OCBr, barrier 319 ± 3 kJ/mol; ΔE 85 ± 3 kJ/mol
* CC(=O)OCBr.CN=C(C)C, barrier 368 ± 3 kJ/mol; ΔE 14 ± 3 kJ/mol
Start: CC1NCC(F)=NO1
* C=CNC/C(F)=N\O, barrier 210 ± 2 kJ/mol; ΔE 59 ± 2 kJ/mol
* C/C=N/C/C(F)=N\O, barrier 215 ± 2 kJ/mol; ΔE 39 ± 2 kJ/mol
* C=C(F)N=O.CC=N, barrier 228 ± 2 kJ/mol; ΔE 187 ± 2 kJ/mol
* C/C=N/CC(F)N=O, barrier 306 ± 2 kJ/mol; ΔE 102 ± 2 kJ/mol
* C/C=N\CC(F)N=O, barrier 317 ± 3 kJ/mol; ΔE 116 ± 2 kJ/mol
* C=CO/N=C(/F)CN, barrier 335 ± 2 kJ/mol; ΔE 81 ± 2 kJ/mol